COCCC(=O)SC with 6 partners: lowest calculated barriers found (gas phase, no zero-point energy; reactants and products apart; closed-shell steps only; ±0.9 kcal/mol)

- N,N-dimethylvinylamine → COC/C=C(\OC(C)N(C)C)SC (barrier 32 kcal/mol, reaction energy 4 kcal/mol)
- hydrogen fluoride → COCCC(O)(F)SC (barrier 36 kcal/mol, reaction energy 0 kcal/mol)
- 1-methoxybutadiene → C/C=C\[C@H](OC)[C@H](COC)C(=O)SC (barrier 48 kcal/mol, reaction energy -17 kcal/mol)
- nitrone → C=NC.COCCC(=O)S(C)=O (barrier 51 kcal/mol, reaction energy -6 kcal/mol)
- 2-methoxybutadiene → C=C(CCCOCCC(=O)SC)OC (barrier 95 kcal/mol, reaction energy -21 kcal/mol)
- methyl vinyl ether → COCCCC(OC)C(=O)SC (barrier 97 kcal/mol, reaction energy -21 kcal/mol)